Computed activation energies (gas phase, no zero-point energy; closed-shell steps only; from a machine-learned potential)

{
 "reactant": "C=C(O)/C(C)=C/CCC",
 "reactions_kcal_mol": [
  {
   "product": "CCCCC1(C)CC1=O",
   "barrier": 55.2,
   "error": 0.4
  },
  {
   "product": "CCC/C=C(\\C)C(C)=O",
   "barrier": 55.9,
   "error": 0.4,
   "type": "[1,3] hydrogen shift"
  },
  {
   "product": "C/C(O)=C(\\C)[C@H]1C[C@@H]1C",
   "barrier": 90.1,
   "error": 0.4
  }
 ]
}

{
 "reactant": "C[C@H]1C[C@@](N)(F)C1(C)C",
 "reactions_kcal_mol": [
  {
   "product": "CC1CC(=N)C1(C)C.F",
   "barrier": 43.0,
   "error": 0.7,
   "type": "loss of hydrogen fluoride"
  },
  {
   "product": "CC1C=C(N)C1(C)C.F",
   "barrier": 45.9,
   "error": 0.6,
   "type": "loss of hydrogen fluoride"
  },
  {
   "product": "CC(C)C(C)(C)C(=N)F",
   "barrier": 77.5,
   "error": 2.1
  },
  {
   "product": "CC1C=C(F)C1(C)C.N",
   "barrier": 81.3,
   "error": 0.6,
   "type": "loss of ammonia"
  },
  {
   "product": "C=C(C)C(C)C[C-]([NH3+])F",
   "barrier": 84.4,
   "error": 0.7
  },
  {
   "product": "CC(C)C(C)CC(=N)F",
   "barrier": 90.4,
   "error": 0.6
  }
 ]
}

{
 "reactant": "C/C(N)=C(\\Cl)C(C)O",
 "reactions_kcal_mol": [
  {
   "product": "C/C=C(\\Cl)C(C)=N.O",
   "barrier": 36.0,
   "error": 0.6,
   "type": "loss of water"
  }
 ]
}